Lowest calculated barriers found (gas phase, no zero-point energy; machine-learned potential, ±0.7 kcal/mol)

Reactant: N[C@H]1CC[C@H]1c1cccs1
Product: N=CCC/C=C1\CC=CS1
Barrier: 41.9 kcal/mol
Reaction energy: 11.4 kcal/mol

Reactant: N[C@H]1CC[C@H]1c1cccs1
Product: N=CCCCc1cccs1
Barrier: 82.3 kcal/mol
Reaction energy: -7.1 kcal/mol

Reactant: N[C@H]1CC[C@H]1c1cccs1
Product: CCC(C=N)c1cccs1
Barrier: 91.1 kcal/mol
Reaction energy: -8.2 kcal/mol